Calculated reactions, lowest barriers found (gas phase, no zero-point energy; reactants and products apart; closed-shell steps only)

product, barrier, reaction energy (kcal/mol)

COC(=O)C(/C=C/[O-])CC#N
CO[C@H]([O-])[C@H](C=C=O)CC#N	93 ± 1	24 ± 1

---

CC1=NC(C)=NC1
CC1=NC(C)C=N1	29 ± 1	4 ± 1  ([1,5] hydrogen shift)
Cc1c[nH]c(C)n1	39 ± 1	-12 ± 1  ([1,5] hydrogen shift)
C=C1CN=C(C)N1	76 ± 1	7 ± 1  ([1,3] hydrogen shift)
C=C1N=C(C)CN1	77 ± 1	11 ± 1  ([1,3] hydrogen shift)
C=C1CNC(C)=N1	88 ± 1	7 ± 1  ([1,5] hydrogen shift)
C=C=NCC(C)=N	97 ± 1	37 ± 1

---

CC(N)ONC=O
CC(N)O/N=C\O	33 ± 1	-2 ± 1
CC=N.O=CNO	36 ± 1	17 ± 1
C[C@H]1N[C@H](O)NO1	49 ± 1	4 ± 1
CC(N)=O.N=CO	50 ± 1	-38 ± 1
C=CONC=O.N	78 ± 1	23 ± 1  (loss of ammonia)

---

C[C@]1(N=O)CN[C@H]1Cl
C/C(C/N=C/Cl)=N/O	29 ± 1	-23 ± 1
CC1(N=O)C=NC1.Cl	32 ± 1	18 ± 1  (loss of hydrogen chloride)
C=NC(Cl)/C(C)=N\O	35 ± 1	-18 ± 1
C[C@]1(N[O-])C=[NH+][C@H]1Cl	48 ± 1	34 ± 2  ([1,3] hydrogen shift)

---

C=C(C)/N=C/N.Cc1cc(=S)n(N)o1
C/C(Cc1c(C)on(N)c1=S)=N/CN	47 ± 2	-14 ± 1  (addition)

---

CCC(=O)SC(N)(O)SF
CCC(O)=S.NC(=O)SF	12 ± 1	-3 ± 1
CCC(=O)SC(N)=O.FS	28 ± 1	4 ± 1

---

C[C@H]1C[C@@H]1OCF
C=CCCOCF	68 ± 1	-5 ± 1
C/C=C/COCF	75 ± 1	-6 ± 1

---

C=CN/C(OC)=C(/C)CN
C=CNC(=O)C(C)(C)CN	51 ± 2	-39 ± 1  ([1,3] shift of a group)
C/C=N/C(OC)=C(/C)CN	66 ± 1	-3 ± 1  ([1,3] hydrogen shift)

---

NC1=NC(=S)C(=O)CC1
N=C1CCC(=O)C(=S)N1	40 ± 1	-5 ± 1  ([1,3] hydrogen shift)
NC1=CCC(=O)C(S)=N1	61 ± 1	6 ± 1  ([1,5] hydrogen shift)
NC1=NC(=S)C(O)=CC1	67 ± 1	-5 ± 1  ([1,3] hydrogen shift)
N=C1CCC(=[OH+])C([S-])=N1	74 ± 1	45 ± 1  ([1,6] hydrogen shift)
C=C(N)N=C=S.C=C=O	75 ± 1	37 ± 1  (retro-[4+2] cycloaddition)
N=C1CCC(=O)C(S)=N1	79 ± 1	3 ± 1  ([1,5] hydrogen shift)
C=C/C(N)=N\C(=S)C=O	79 ± 1	22 ± 1
CCC(=O)C(=S)N=C=N	97 ± 1	18 ± 1

---

CC12OCCN1/C2=C\N
CC1=C(C=[NH2+])[N-]CCO1	21 ± 2	-2 ± 2  (ring opening)
C=C1OCCN/C1=C\N	59 ± 1	-20 ± 1

---

C=C=NO/C(=C\CC)OC
C=C=NC(CC)C(=O)OC	7 ± 1	-66 ± 1  ([1,3] shift of a group)

---

NC1(P)CCN1.OCC1=C2CP12
N[C@]1(P[C@@H]2CP=C2CO)CCN1	8 ± 1	-67 ± 1